Isomers by computed energy, eV (electronic energies, gas phase; best shapes found; machine-learned potential, ±0.02 eV)

| isomer | energy |
|---|---|
| CC(=O)/C=C/F | 0.00 |
| C=C(O)/C=C/F | 0.44 |
| CC#CC(O)F | 0.92 |
| CC(O)=C=CF | 1.15 |

| isomer | energy |
|---|---|
| COC1CCCS1 | 0.00 |
| CSCCCC=O | 0.10 |
| CSCC/C=C/O | 0.46 |
| CSCCC1CO1 | 1.05 |

| isomer | energy |
|---|---|
| CC/N=C(/Br)C(C=N)[SiH2]Cl | 0.00 |
| CC/N=C(/Br)C([SiH3])(Cl)C=N | 1.99 |
| C/C=N/[C@@]1(Br)[C@@H](N)[C@@]1([SiH3])Cl | 2.18 |

| isomer | energy |
|---|---|
| O[C@@]12CC[C@]1([SiH3])OBO2 | 0.00 |
| O=C([SiH3])C1(O)CCBO1 | 0.91 |
| O=C([SiH3])C(=O)CCBO | 1.08 |
| BOC1(O)CC[SiH2]C1=O | 1.19 |
| CCBOC(=O)C(=O)[SiH3] | 1.24 |
| O=C([SiH3])/C(O)=C\CBO | 1.35 |
| O[C@@]1([SiH3])O[C@@]12CCBO2 | 1.70 |

| isomer | energy |
|---|---|
| C/C=C1/OC(=S)[C@@](O)(Cl)[C@H]1C | 0.00 |
| C/C=C(/CC)OC(=S)C(=O)Cl | 0.45 |
| CCC(=O)C(C)OC(Cl)=C=S | 1.49 |

| isomer | energy |
|---|---|
| CC1CCCP1CO | 0.00 |
| CCCP1CCOC1 | 0.28 |
| C=CP(=C)(O)CCC | 0.60 |
| C[C@@H]1CP(CO)[C@@H]1C | 0.67 |
| CCCC1CP1CO | 0.80 |
| C=CP(CO)CCC | 0.83 |
| CCCP1COC1C | 0.98 |